[3,3] sigmatropic shift, calculated barrier and reaction energy (electronic energies, gas phase; closed-shell steps only; from a machine-learned potential, ±0.7 kcal/mol)

(barrier, reaction energy; kcal/mol)
N/C=C/COC(O)=C=O → C=CC(N)C(=O)C(=O)O: 13, -47
C=C1NC1(C)C(=C=O)C#N → CC1=C(C#N)C(=O)CC1=N: 19, -57
C=C[SiH2]C(C=C)CC → CC/C=C/CCC=[SiH2]: 34, +24
C=CNC(O)(B(N)O)C(=C)C → C/C(CCC=N)=C(\O)B(N)O: 38, -9
C=CC1=C(F)OC1(C)C#CC → CC1=C=C(C)OC(F)=C=CC1: 40, +6
CC#CC(Br)C/C(BN)=C/O → C=C(BN)C(O)C(C)=C=CBr: 42, +8
C/C(S)=C(\C)NCC=O → C=COC(C)(S)C(C)=N: 43, +7
CC(=C=C=O)NC=O → CC#CC(=O)OC=N: 43, +14
C=CCC(F)(C#CN)C=C → C=CCC/C=C(/F)C#CN: 44, -3
C=CC(F)(S)CC(N)=S → C=C(N)SC/C=C(\F)S: 44, +19
C=C(C#N)C(C)C(Cl)=C=S → C=C=C=NC(=S)/C(Cl)=C/C: 61, +32
O=C1OCC(=S)/C(=C\F)O1 → C=C1SOC(=O)O/C1=C/F: 65, +14